Computed reactions, easiest found (gas phase, no zero-point energy; relative to separate molecules; products apart, ions in contact; closed-shell steps only)

# OC1=C2CSC(O)(C1)C2

| product | barrier (kJ/mol) | reaction energy (kJ/mol) |
|---|---|---|
| C=C1C[C@@]2(O)C[C@]1(O)S2 | 85 ± 3 | -87 ± 3 |
| O=C1C[C@@]2(O)C[C@@H]1CS2 | 129 ± 3 | -209 ± 3 |
| C=C(O)C(=C)CC(O)=S | 130 ± 3 | -112 ± 3 |
| O=C1CC(O)=C(CS)C1 | 139 ± 3 | -166 ± 3 |

# C=CC(N)SCC

| product | barrier (kJ/mol) | reaction energy (kJ/mol) |
|---|---|---|
| C/C=C/N.CC=S | 151 ± 2 | 73 ± 2 |
| C=CC=N.CCS | 237 ± 2 | 66 ± 2 |
| C=[C-]C([NH3+])SCC | 300 ± 2 | 290 ± 2 |
| C=C.C=CC(N)S | 319 ± 2 | 110 ± 2 |
| CCS[C@@H]1N[C@H]1C | 330 ± 2 | 31 ± 2 |
| C=C.CCSC=N | 445 ± 2 | 70 ± 2 |

# C=CCCO[C@@]1(C)C[C@H]1F

| product | barrier (kJ/mol) | reaction energy (kJ/mol) |
|---|---|---|
| C=CCCO/C(C)=C(/C)F | 289 ± 3 | -52 ± 3 |
| C=CCCO.CC1=CC1F | 300 ± 3 | 119 ± 3 |
| C=CCCOC1(C)C=C1.F | 319 ± 3 | 130 ± 3 |

# BC#CC1CN1.C=C(O)C[SiH3]

| product | barrier (kJ/mol) | reaction energy (kJ/mol) |
|---|---|---|
| B/C=C(/C/C(O)=C\[SiH3])C1CN1 | 79 ± 3 | -120 ± 3 |
| B/C=C(/[SiH2]CC(=C)O)C1CN1 | 235 ± 3 | -155 ± 3 |

# C[C@@H](CP)N1OCN[C@@H]1N

| product | barrier (kJ/mol) | reaction energy (kJ/mol) |
|---|---|---|
| C/C(CP)=N/C(N)NCO | 227 ± 9 | -141 ± 3 |
| CC(CP)NOC/N=C/N | 241 ± 3 | 12 ± 3 |
| C=N[C@H](N)N(O)[C@@H](C)CP | 250 ± 9 | 49 ± 3 |

# CC(O)(O)CC(C)(F)Cl

| product | barrier (kJ/mol) | reaction energy (kJ/mol) |
|---|---|---|
| CC(=O)CC(C)(F)Cl.O | 197 ± 3 | 36 ± 3 |
| C/C(F)=C\C(C)(O)O.Cl | 229 ± 3 | 91 ± 3 |
| C/C(F)=C/C(C)(O)O.Cl | 230 ± 3 | 92 ± 3 |
| C=C(F)CC(C)(O)O.Cl | 246 ± 3 | 90 ± 3 |
| C=C(Cl)CC(C)(O)O.F | 271 ± 3 | 73 ± 3 |
| C/C(Cl)=C\C(C)(O)O.F | 275 ± 3 | 76 ± 3 |
| C/C(O)=C\C(C)(F)Cl.O | 292 ± 3 | 85 ± 3 |
| C=C(O)CC(C)(F)Cl.O | 307 ± 3 | 81 ± 3 |
| CC(=O)O.CC(C)(F)Cl | 342 ± 3 | -14 ± 3 |

# CC(CN)C/C=C\F

| product | barrier (kJ/mol) | reaction energy (kJ/mol) |
|---|---|---|
| CC1CC=CNC1.F | 182 ± 2 | -37 ± 2 |
| C[C@@H]1CN[C@H](CF)C1 | 238 ± 2 | -53 ± 2 |
| C=CCF.C=CCN | 267 ± 2 | 115 ± 2 |
| C=C(C)C/C=C\F.N | 306 ± 2 | 51 ± 2 |
| C[C@@H]1CC[C@H](F)[C@H]1N | 393 ± 3 | -84 ± 2 |
| NC[C@@H]1CC[C@@H](F)C1 | 430 ± 2 | -76 ± 2 |

# CC1(NS)COC(C=O)=N1

| product | barrier (kJ/mol) | reaction energy (kJ/mol) |
|---|---|---|
| CC1(CO)N=C(C=O)SN1 | 199 ± 3 | -14 ± 3 |
| CC1=N/C(=C/[O-])OC1.N=[SH+] | 222 ± 9 | 213 ± 9 |
| CC1(N=[SH+])CO/C(=C/[O-])N1 | 254 ± 3 | 187 ± 9 |
| CC1(NS)CO[C]N1.[C-]#[O+] | 283 ± 3 | 116 ± 3 |
| Cc1coc(C=O)n1.NS | 298 ± 3 | 31 ± 3 |

# CC1(C)CC(F)(S)O1

| product | barrier (kJ/mol) | reaction energy (kJ/mol) |
|---|---|---|
| CC1(C)CC(=S)O1.F | 150 ± 2 | 9 ± 2 |
| CC(C)(O)CC(F)=S | 152 ± 2 | -28 ± 2 |
| C=C(C)C.O=C(F)S | 199 ± 2 | -1 ± 2 |
| C=C(F)S.CC(C)=O | 279 ± 2 | 65 ± 2 |
| CC(C)(C)OC(F)=S | 304 ± 2 | -37 ± 2 |

# CC#CC(C)(CC)NC

| product | barrier (kJ/mol) | reaction energy (kJ/mol) |
|---|---|---|
| C=C.CC=C=C(C)NC | 266 ± 3 | 105 ± 3 |
| C=C(C#CC)CC.CN | 294 ± 3 | 73 ± 3 |

# CCN1C/C(=N\C)CC1N

| product | barrier (kJ/mol) | reaction energy (kJ/mol) |
|---|---|---|
| CCN1CC(NC)=CC1N | 307 ± 3 | 11 ± 3 |
| CCN(C=N)C/C(C)=N\C | 423 ± 3 | 21 ± 3 |

# O=C[C@@]1(Cl)CC[C@]1(F)Cl

| product | barrier (kJ/mol) | reaction energy (kJ/mol) |
|---|---|---|
| O=CC1(C(F)(Cl)Cl)CC1 | 277 ± 3 | 19 ± 3 |
| Cl.O=CC1(Cl)CC=C1F | 280 ± 3 | 103 ± 3 |
| C=C(Cl)C=O.C=C(F)Cl | 311 ± 9 | 107 ± 3 |